Calculated reaction energies (gas phase, no zero-point energy; products apart, ions in contact)

reaction, reaction energy (kcal/mol)
CC[C@@]1(Cl)C[C@@H]1SCO >> C=C(CC)C(Cl)SCO  -6.0 ± 0.6
CC[C@@]1(Cl)C[C@@H]1SCO >> C=O.CC[C@@]1(Cl)C[C@@H]1S  19.8 ± 0.6
CC[C@@]1(Cl)C[C@@H]1SCO >> C/C=C1\CC1SCO.Cl  27.0 ± 0.6
CC[C@@]1(Cl)C[C@@H]1SCO >> C=[OH+].CC[C@@]1(Cl)C[C@@H]1[S-]  69.6 ± 2.1
CC[C@@]1(Cl)C[C@@H]1SCO >> CC/C(Cl)=C(\C)SCO  -9.9 ± 0.6
CC[C@@]1(Cl)C[C@@H]1SCO >> CCC1=CC1SCO.Cl  38.1 ± 0.6
CC[C@@]1(Cl)C[C@@H]1SCO >> C/C=C(/Cl)CCSCO  -8.6 ± 0.6